Addition, calculated barrier and reaction energy (electronic energies, gas phase; relative to separate molecules; closed-shell steps only; from a machine-learned potential)

barrier, reaction energy in kJ/mol
- C=C1CC1C#N.ON[C@H]1C[C@@H]1Br → C[C@]1(ON[C@H]2C[C@@H]2Br)C[C@@H]1C#N: 212 ± 4, -140 ± 4
- C=CCCC(=O)Cl.c1ccncc1 → O=C(Cl)C/C=C\CC1C=CN=CC1: 225 ± 4, 34 ± 4
- BO.O=C(Cl)Cc1ccco1 → O=C(Cl)C[C@H]1OC=C[C@@H]1BO: 132 ± 3, -62 ± 3
- Cl.O=C(Cl)CB(O)O → OB(O)CC(O)(Cl)Cl: 155 ± 3, 11 ± 2
- CC(=O)O.O=C(Cl)CCF → C=C(O)OC(O)(Cl)CCF: 177 ± 3, 105 ± 3
- C=CCC(=O)Cl.CNC → C=CCC(O)(Cl)N(C)C: 114 ± 3, -52 ± 3
- C=[N+](C)[O-].CCC(=O)Cl → C=[N+]([O-])CC(O)(Cl)CC: 117 ± 3, -30 ± 3
- C#N.COc1ccc(CC(=O)Cl)cc1 → COC1=C=CC(CC(=O)Cl)=CC1C=N: 404 ± 5, 258 ± 4
- BC=C=O.S=C1CC1CBr → BCC(=O)SC1=CC1CBr: 176 ± 3, 7 ± 3
- CC(=O)CCC(=O)Cl.Cl → CC(O)(Cl)CCC(=O)Cl: 108 ± 3, -29 ± 3